Computed reactions and their energies (electronic energies, gas phase; relative to the pair in contact; products in contact; machine-learned potential, ±3 kJ/mol)

product, reaction energy (kJ/mol)

C=[N+]([O-])[O-].CC(=O)/C=C\F
C/C([O-])=C\C(F)C[N+](=O)[O-]	-78  (addition)
C=[N+]([O-])OC(F)/C=C(/C)[O-]	0  (addition)
C=C([O-])/C=C\F.C[N+](=O)[O-]	+30  (hydrogen transfer between molecules)